CC(=O)CC=O with 6 partners: lowest computed barriers found (electronic energies, gas phase; relative to separate molecules)

- vinyl alcohol → CC(=O)CC(O)CC=O (barrier 14 ± 1 kcal/mol, reaction energy -27 ± 1 kcal/mol)
- methanethiol → CSC(O)CC(C)=O (barrier 33 ± 1 kcal/mol, reaction energy -18 ± 1 kcal/mol)
- nitrone → CC(=O)CC1OCN(C)O1 (barrier 6 ± 1 kcal/mol, reaction energy -21 ± 1 kcal/mol)
- ozone → CC(=O)CC(=O)OOO (barrier 16 ± 2 kcal/mol, reaction energy -65 ± 1 kcal/mol)
- silane → CC(=O)CCO[SiH3] (barrier 34 ± 1 kcal/mol, reaction energy -44 ± 1 kcal/mol)
- hydrogen fluoride → CC(O)(F)CC=O (barrier 32 ± 1 kcal/mol, reaction energy -13 ± 1 kcal/mol)